Calculated reaction path (gas phase, electronic energies; ±0.03 eV)

CS(=O)(=O)c1ccc(C=O)[nH]1 → C=S(=O)(O)c1ccc(C=O)[nH]1 ([1,3] hydrogen shift)

Reactant (Å):
C -0.5 1.5 0.0
C 0.6 1.9 0.6
C 1.4 0.8 1.1
N 0.7 -0.3 0.7
C -0.5 0.1 0.1
C 2.6 0.7 1.7
O 3.1 -0.3 2.1
S -1.6 -1.1 -0.4
C -1.2 -1.4 -2.1
O -1.3 -2.3 0.3
O -2.9 -0.6 -0.4
H -1.4 2.0 -0.4
H 0.9 3.0 0.7
H 0.9 -1.2 1.0
H 3.1 1.7 2.0
H -1.9 -2.1 -2.5
H -1.4 -0.4 -2.7
H -0.2 -1.7 -2.2

Transition state (Å), 2.80 eV above it:
C -0.5 1.6 0.1
C 0.7 2.0 0.8
C 1.4 0.8 1.1
N 0.6 -0.3 0.6
C -0.5 0.2 0.0
C 2.6 0.6 1.8
O 3.1 -0.5 2.1
S -1.6 -0.9 -0.7
C -1.3 -1.3 -2.3
O -1.2 -2.2 -0.2
O -2.9 -0.4 -0.5
H -1.2 2.2 -0.3
H 1.0 3.0 1.0
H 0.9 -1.2 0.8
H 3.1 1.5 2.2
H -1.3 -2.5 -1.3
H -2.0 -0.9 -3.0
H -0.3 -1.3 -2.6

Product (Å), at 2.11 eV:
C -0.7 1.5 0.3
C 0.5 1.9 1.0
C 1.4 0.8 1.0
N 0.7 -0.2 0.4
C -0.5 0.2 0.1
C 2.7 0.7 1.6
O 3.3 -0.4 1.6
S -1.6 -0.8 -0.9
C -1.2 -1.3 -2.4
O -1.3 -2.1 0.0
O -2.9 -0.2 -0.8
H -1.5 2.1 0.1
H 0.8 2.9 1.3
H 1.1 -1.1 0.4
H 3.2 1.6 2.0
H -1.6 -2.9 -0.5
H -1.6 -0.7 -3.2
H -0.3 -1.8 -2.5

Changing bonds at start, saddle and product (Å; atoms numbered as listed): C9–H16 1.09, 1.57, 2.47; O10–H16 2.84, 1.20, 0.97


C/C=C(/Br)C(C)(C)C(C)F → C=CF.CCC(Br)=C(C)C

Reactant (Å):
C -1.2 2.4 -0.6
C -1.8 1.1 -0.2
C -1.2 -0.0 0.3
Br -2.4 -1.5 0.6
C 0.2 -0.4 0.6
C 0.4 -0.8 2.1
C 1.2 0.8 0.3
C 0.6 -1.6 -0.3
C 0.5 -1.4 -1.8
F 2.0 -1.9 0.0
H -0.8 2.4 -1.6
H -2.0 3.1 -0.6
H -0.4 2.8 0.1
H -2.9 1.0 -0.3
H 1.4 -1.0 2.3
H -0.2 -1.6 2.3
H 0.1 0.1 2.7
H 2.2 0.4 0.4
H 1.1 1.6 1.0
H 1.1 1.2 -0.7
H 0.0 -2.5 0.0
H -0.5 -1.2 -2.1
H 1.2 -0.6 -2.1
H 0.9 -2.3 -2.3

Transition state (Å), 2.75 eV above it:
C -1.1 2.1 -1.1
C -1.4 0.6 -0.8
C -1.2 -0.0 0.5
Br -2.4 -1.4 0.9
C 0.1 -0.2 1.0
C 0.4 -0.9 2.3
C 1.2 0.9 0.7
C 0.8 -1.5 -0.5
C 0.4 -1.2 -1.7
F 2.2 -1.4 -0.2
H -0.8 2.2 -2.1
H -2.0 2.7 -0.9
H -0.3 2.5 -0.5
H -2.4 0.3 -1.2
H 1.4 -1.3 2.3
H -0.3 -1.7 2.4
H 0.3 -0.2 3.1
H 2.1 0.6 1.1
H 0.9 1.8 1.3
H 1.3 1.2 -0.3
H 0.4 -2.4 0.1
H -0.5 -0.1 -1.5
H 1.1 -0.8 -2.4
H -0.4 -1.8 -2.2

Product (Å), at 0.80 eV:
C -2.1 2.0 -0.8
C -1.1 0.9 -0.9
C -0.8 0.2 0.4
Br -2.3 -0.8 1.0
C 0.3 0.3 1.1
C 0.5 -0.4 2.5
C 1.5 1.1 0.7
C 0.8 -2.4 -0.8
C 0.8 -2.3 -2.1
F 2.0 -2.1 -0.2
H -2.3 2.5 -1.8
H -3.0 1.7 -0.4
H -1.6 2.8 -0.2
H -1.5 0.1 -1.6
H 1.4 -1.1 2.4
H -0.3 -0.9 2.8
H 0.8 0.3 3.2
H 2.3 0.5 0.5
H 1.8 1.8 1.5
H 1.3 1.7 -0.2
H 0.0 -2.6 -0.2
H -0.2 1.2 -1.4
H 1.6 -2.1 -2.7
H -0.2 -2.5 -2.6

Bond lengths, start to saddle to product (Å; atoms in order): C5–C8 1.54, 2.11, 3.37; C9–H22 1.09, 1.44, 3.69; C2–H22 3.22, 1.33, 1.09


CC1(Br)CCN=N1 → Br.CC1=NN=CC1 (loss of hydrogen bromide)

Reactant (Å):
C 0.3 -0.3 1.8
C -0.2 -0.5 0.4
Br -1.8 -1.5 0.3
C -0.3 0.8 -0.4
C 0.1 0.4 -1.8
N 1.0 -0.8 -1.6
N 0.8 -1.3 -0.4
H -0.4 0.2 2.4
H 0.5 -1.3 2.2
H 1.2 0.2 1.8
H 0.4 1.6 -0.0
H -1.3 1.2 -0.4
H 0.7 1.1 -2.4
H -0.7 0.0 -2.4

Transition state (Å), 1.66 eV above it:
C 0.2 -0.4 1.9
C 0.3 -0.2 0.4
Br -2.1 -1.2 -0.5
C -0.0 1.0 -0.4
C 0.1 0.3 -1.7
N 1.0 -0.7 -1.6
N 1.1 -1.1 -0.3
H -0.8 -0.1 2.2
H 0.3 -1.5 2.1
H 1.0 0.2 2.4
H 0.8 1.7 -0.3
H -0.9 1.4 -0.1
H 0.1 0.9 -2.7
H -1.0 -0.4 -1.6

Product (Å), at 0.27 eV:
C 0.5 -0.3 1.9
C 0.5 -0.1 0.4
Br -2.8 -1.5 -0.9
C 0.1 1.1 -0.4
C 0.3 0.6 -1.7
N 0.7 -0.6 -1.8
N 0.8 -1.1 -0.4
H -0.5 -0.1 2.3
H 0.9 -1.2 2.2
H 1.2 0.5 2.3
H 0.8 2.0 -0.1
H -0.9 1.4 -0.2
H 0.1 1.1 -2.7
H -1.5 -1.8 -1.3

Changing bonds at start, saddle and product (Å; atoms numbered as listed): C2–Br3 1.97, 2.77, 3.81; C5–H14 1.09, 1.27, 3.05; Br3–H14 3.31, 1.84, 1.42